Isomers, calculated energies in kcal/mol (gas phase, electronic energies; best shapes found; ±0.6 kcal/mol)

CC[Si](C)(O)CC(=N)Cl < CC[Si](C)(C)/C(Cl)=N/O < CC[Si@@]1(C)C[C@]1(Cl)NO
0.0, 65.3, 97.9